[R]c1ccccc1 with hydrogen bromide (addition): computed barriers for 7 substituents R (electronic energies, gas phase; relative to separate molecules; lowest routes found; ±3 kJ/mol)

R = dimethylphosphino: Br.CP(C)c1ccccc1 → CP(C)C1(Br)C=CCC=C1

| R | barrier (kJ/mol) | reaction energy (kJ/mol) |
|---|---|---|
| propynyl | 160 | 79 |
| dimethylphosphino | 155 | 51 |
| trifluoromethyl | 180 | 64 |
| cyclopropyl | 140 | 58 |
| trimethylsilyl | 151 | 49 |
| carboxymethyl | 151 | 59 |
| dihydroxyboryl | 158 | 58 |